Loss of hydrogen sulfide: 12 computed examples (electronic energies, gas phase; products apart; closed-shell steps only; machine-learned potential)

(barrier, reaction energy; kcal/mol)
- C/C=C(/CO)C(C)(C)S → C=CC(CO)=C(C)C.S: 50.0 ± 0.7, 15.0 ± 0.7
- O=C1CNC1S → O=C1C=NC1.S: 46.6 ± 0.4, 18.2 ± 0.4
- C=N[C@@H](C)OC[C@@H](C)S → C=NC(C)O/C=C/C.S: 71.7 ± 0.7, 19.0 ± 0.6
- C=C(C)[C@@](C)(S)[C@H](C)N → C=C(C)/C(C)=C(/C)N.S: 62.9 ± 2.1, 13.2 ± 0.6
- C=C(Cl)C(N)(S)/C(C)=C/C → C=C(Cl)C(=N)/C(C)=C/C.S: 35.7 ± 0.7, 9.7 ± 0.7
- C[C@@]1(N)C[C@H]1CCS → C=C[C@@H]1C[C@@]1(C)N.S: 75.2 ± 0.6, 19.5 ± 0.6
- CC(=C(S)S)N(C)C → CC(=C=S)N(C)C.S: 46.0 ± 0.6, 23.3 ± 0.6
- C[C@@H](O)[C@@H](C)CS → C=C(C)C(C)O.S: 74.9 ± 0.5, 19.4 ± 0.5
- CCN[C@@](C)(S)[C@@H](C)Cl → CC/N=C(\C)C(C)Cl.S: 40.7 ± 0.6, 13.7 ± 0.6
- O=C(F)[C@@H]1N[C@@H]1S → O=C(F)C1C=N1.S: 69.5 ± 0.6, 27.0 ± 0.5
- CCOC(O)S → CCOC=O.S: 35.2 ± 0.4, -4.0 ± 0.4
- C=C=CC(C)S → C#C/C=C\C.S: 60.2 ± 0.5, 18.6 ± 0.4